Lowest calculated barriers found (gas phase, no zero-point energy; relative to separate molecules; products apart, ions in contact; closed-shell steps only)

{"reactant": "C/C=C1/CC(N)N1N", "reactions_kj_mol": [{"product": "CC/C(CC=N)=N\\N", "barrier": 159, "reaction_energy": -58, "error": 2}]}

---

{"reactant": "OCOC(O)C1CC1", "reactions_kj_mol": [{"product": "C=O.OC(O)C1CC1", "barrier": 208, "reaction_energy": 69, "error": 1, "type": "loss of formaldehyde"}, {"product": "CC[C@H]1OCO[C@H]1O", "barrier": 324, "reaction_energy": -63, "error": 1}, {"product": "CC/C=C(\\O)OCO", "barrier": 343, "reaction_energy": -23, "error": 8}]}

---

{"reactant": "B[BH-]1[S+](C)C1(F)C/C(C)=C/C", "reactions_kj_mol": [{"product": "BC(F)(BSC)C/C(C)=C/C", "barrier": 108, "reaction_energy": -102, "error": 3}, {"product": "BB(SC)C(F)C/C(C)=C/C", "barrier": 116, "reaction_energy": -75, "error": 3}, {"product": "B[BH-]1[S+]2CC(C)(CC)CC12F", "barrier": 374, "reaction_energy": -62, "error": 3}]}

---

{"reactant": "S=C(Cl)C1=CCCCC1Br", "reactions_kj_mol": [{"product": "Br.S=C(Cl)C1=CCCC=C1", "barrier": 177, "reaction_energy": 83, "error": 3, "type": "loss of hydrogen bromide"}, {"product": "S/C(Cl)=C1\\C=CCCC1Br", "barrier": 263, "reaction_energy": 14, "error": 3, "type": "[1,5] hydrogen shift"}, {"product": "S/C(Cl)=C1/C=CCCC1Br", "barrier": 289, "reaction_energy": 13, "error": 3, "type": "[1,5] hydrogen shift"}, {"product": "[Br-].[SH+]=C(Cl)C1=CCCC=C1", "barrier": 325, "reaction_energy": 240, "error": 9, "type": "loss of bromide"}, {"product": "C=C[C@H](Br)[C@@H](C=C)C(=S)Cl", "barrier": 381, "reaction_energy": 126, "error": 3}]}

---

{"reactant": "CCCC(C)/C(C)=C(\\C)O", "reactions_kj_mol": [{"product": "C/C=C(\\C)C(C)O.C=CC", "barrier": 264, "reaction_energy": 110, "error": 2, "type": "loss of propene"}, {"product": "CCC[C@]1(C)[C@H](C)[C@]1(C)O", "barrier": 348, "reaction_energy": 44, "error": 2}, {"product": "C.CCCC(C)C(C)=C=O", "barrier": 383, "reaction_energy": 65, "error": 2, "type": "loss of methane"}, {"product": "C.C=CC(C)/C(C)=C(\\C)O", "barrier": 407, "reaction_energy": 93, "error": 9, "type": "loss of methane"}]}

---

{"reactant": "C#CB[C@H](F)[C@@H](Br)CC", "reactions_kj_mol": [{"product": "C#CBBr.CC/C=C\\F", "barrier": 74, "reaction_energy": 5, "error": 3}, {"product": "Br.C#CB/C(F)=C\\CC", "barrier": 209, "reaction_energy": 62, "error": 3, "type": "loss of hydrogen bromide"}, {"product": "C#CB/C=C(/Br)CC.F", "barrier": 265, "reaction_energy": 19, "error": 3, "type": "loss of hydrogen fluoride"}, {"product": "C#CB(F)CC(Br)CC", "barrier": 314, "reaction_energy": -232, "error": 3}]}

---

{"reactant": "C=C(/C=N/CC)/N=C\\O", "reactions_kj_mol": [{"product": "CC/N=C/C(C)=N/C=O", "barrier": 124, "reaction_energy": -13, "error": 3, "type": "[1,5] hydrogen shift"}, {"product": "C=C=NC=O.C=NCC", "barrier": 307, "reaction_energy": 162, "error": 3}, {"product": "C=C1C(/N=C/C)N1CO", "barrier": 313, "reaction_energy": 157, "error": 3}, {"product": "CC(=C\\N1CC1)/N=C\\O", "barrier": 349, "reaction_energy": 100, "error": 3}]}

---

{"reactant": "C[C@]12C=C[C@H](N1)C2=O", "reactions_kj_mol": [{"product": "Cc1ccc[nH]1.[C-]#[O+]", "barrier": 29, "reaction_energy": -182, "error": 3, "type": "retro-[4+1] cycloaddition"}, {"product": "Cc1cccc(=O)[nH]1", "barrier": 184, "reaction_energy": -267, "error": 2}]}

---

{"reactant": "CC1=C(C(N)F)OCC1", "reactions_kj_mol": [{"product": "CC1=C(C=N)OCC1.F", "barrier": 154, "reaction_energy": 49, "error": 3, "type": "loss of hydrogen fluoride"}, {"product": "CC1(C(=O)C(N)F)CC1", "barrier": 264, "reaction_energy": 17, "error": 3, "type": "[1,3] shift of a group"}, {"product": "C[C@H]1CCO[C@@]1(F)C=N", "barrier": 301, "reaction_energy": -5, "error": 3}, {"product": "CC1=COCC1.N=CF", "barrier": 446, "reaction_energy": 92, "error": 3}]}

---

{"reactant": "ClC1CPON1.P/C=C(\\Cl)CS", "reactions_kj_mol": [{"product": "PC[C@](Cl)(CS)P1C[C@H](Cl)NO1", "barrier": 153, "reaction_energy": -107, "error": 4, "type": "addition"}, {"product": "P[C@H]([C@@H](Cl)CS)N1OPC[C@H]1Cl", "barrier": 218, "reaction_energy": -70, "error": 9, "type": "addition"}]}

---

{"reactant": "CCOC(=O)ONO", "reactions_kj_mol": [{"product": "CCOC(=O)O.N=O", "barrier": 71, "reaction_energy": -17, "error": 2}, {"product": "C=C.O=C(O)ONO", "barrier": 213, "reaction_energy": 77, "error": 2, "type": "loss of ethylene"}]}

---

{"reactant": "CC#CSN.CC1(Br)N=CS1", "reactions_kj_mol": [{"product": "CC#CSN[C@H]1N[C@](C)(Br)S1", "barrier": 173, "reaction_energy": -77, "error": 3, "type": "addition"}]}